Computed reactions and barriers (electronic energies, gas phase; products apart; ±0.6 kcal/mol)

CO[C@](C)(N)[C@@H:1]([NH2:2])[Cl:3]>>COC(C)(N)[CH:1]=[NH:2].[ClH:3]
broken C1-Cl3, N2-H4; formed Cl3-H4
reaction energy +17.6 kcal/mol, Ea = 26.3 kcal/mol

C[O:1][C@@:2](C)([C@@H](N)Cl)[NH2:3]>>C[C:2](C(N)Cl)=[NH:3].C[OH:1]
broken O1-C2, N3-H4; formed O1-H4
reaction energy +13.8 kcal/mol, Ea = 53.0 kcal/mol

C[O:1][C@:2](C)(N)[C@@H:3](N)Cl>>C/[C:2](N)=[C:3](/N)Cl.C[OH:1]
broken O1-C2, C3-H4; formed O1-H4
reaction energy +17.2 kcal/mol, Ea = 56.6 kcal/mol

C[C@@:3]([C@@H](N)Cl)([O:2][CH3:1])[NH2:4]>>C[C:3](C(N)Cl)=[O:2].[CH3:1][NH2:4]
broken C1-O2, C3-N4; formed C1-N4
reaction energy +6.4 kcal/mol, Ea = 69.0 kcal/mol